Easiest reactions found, calculated (electronic energies, gas phase; reactants and products apart; closed-shell steps only)

product, reaction energy, barrier (kcal/mol)

Reactions of C=CC(PN=C)SN(C)N
CN(N)S/C=C/CCN=P	+2.6 ± 0.7	18.1 ± 0.7
C=C/C=P\N=C.CN(N)S	+17.5 ± 0.7	40.8 ± 0.7
C[C@H]1CN=P[C@@H]1SN(C)N	-23.6 ± 0.7	52.1 ± 0.7
C=NP[C@H]1SN(C)N[C@@H]1C	-16.8 ± 0.7	61.4 ± 0.7


Reactions of CC1(ON)CC=CCO1
C=CC=C.CC(=O)ON	+8.5 ± 0.6	51.1 ± 0.6
C/C(=C\C=C/CO)ON	+15.3 ± 0.7	72.5 ± 0.6


Reactions of C=C[C@H]1C(=C)CCC[C@H]1CC
C=C(/C=C/C)CCC/C=C\C	+15.5 ± 0.4	65.6 ± 0.5
C=C1CCCC(CC)/C1=C\C	-3.4 ± 0.4	84.6 ± 0.5


Reactions of NOC(Cl)CF.O=C=C1CC=N1
O=CC1=N[C@H](NO[C@H](Cl)CF)C1	-31.2 ± 0.8	48.7 ± 0.8
O=C(NOC(Cl)CF)C1=NCC1	-44.7 ± 0.8	54.5 ± 0.8


Reactions of C=[B-]1C[O+]=C1C.CCCC(=N)Br
C=[B-]1C[OH+]C1(C)CCCC(=N)Br	+10.8 ± 0.8	71.0 ± 0.8


Reactions of CC(C)/C=N/CCl
C=NC=C(C)C.Cl	+14.4 ± 0.5	51.7 ± 0.5
CC(C)=CNCCl	-1.4 ± 0.5	72.6 ± 0.5
CC(C)C1=NC1.Cl	+31.2 ± 0.5	74.1 ± 0.5


Reactions of C/C=C1\C=CN(C)CO1
C=O.CC=C=C/C=N/C	+40.8 ± 0.6	55.0 ± 0.7
[CH2-][N+]1=CC=C(CC)OC1	+25.7 ± 0.6	81.2 ± 2.1
CC#C/C=C\N(C)CO	+21.2 ± 0.6	83.4 ± 0.6


Reactions of C#CC(=C)C(O)=C=S
C#CC1=C(O)C(=S)C1	-13.1 ± 0.6	24.2 ± 0.6
C#C/C(C)=C(/[O-])C#[S+]	+12.9 ± 2.1	42.7 ± 0.6
C=C=C=CSC#CO	+27.1 ± 0.6	44.5 ± 0.6
C#CC(=C)C(=O)C=S	-11.6 ± 0.6	55.5 ± 2.1


Reactions of O=C1N=C(Cl)N2CC1=N2.SSC1C2=C1C2
O[C@]1([C@]23C=C2[C@H]3SS)N=C(Cl)N2CC1=N2	-39.6 ± 1.1	13.8 ± 1.1


Reactions of C=C(C)COCCl
C=C(C)C.O=CCl	+0.3 ± 0.5	44.8 ± 0.5
CC1(Cl)CCOC1	-16.2 ± 0.5	59.6 ± 0.5
C=C(C)CCl.C=O	+12.9 ± 0.5	64.9 ± 0.5
C=C(CCl)COC	+5.2 ± 0.5	80.6 ± 0.5


Reactions of C[C@H](CS)[C@](C)(N)Cl
C=C(N)C(C)CS.Cl	+19.5 ± 0.6	26.4 ± 0.6
C/C(N)=C(\C)CS.Cl	+17.8 ± 0.6	74.7 ± 0.6
C=C(C)C(C)(N)Cl.S	+19.4 ± 0.6	75.7 ± 0.6
C=C(Cl)C(C)CS.N	+21.3 ± 0.6	83.3 ± 0.6


Reactions of CNC1=CCN(O)N1C
CNc1ccnn1C.O	-52.7 ± 0.6	24.6 ± 0.6
C/N=C(/CCN=O)NC	-8.4 ± 0.6	30.6 ± 0.6
CNC(=CCN=O)NC	-1.7 ± 0.6	40.3 ± 0.6